Computed reactions and their energies (electronic energies, gas phase; reactants and products apart; closed-shell steps only; from a machine-learned potential)

reaction, reaction energy (kcal/mol)
CSC(C)(O)CCN>>CC(=O)CCN.CS  +13.0 ± 0.6
CSC(C)(O)CCN>>C=C(CCN)SC.O  +17.5 ± 0.6
CSC(C)(O)CCN>>C=CC(C)(O)SC.N  +20.2 ± 0.6
CSC(C)(O)CCN>>C.CSC(=O)CCN  +3.5 ± 0.6
CSC(C)(O)CCN>>CSCC(C)(O)CN  +1.5 ± 0.6
CSC(C)(O)CCN>>C=N.CSC(C)(C)O  +24.6 ± 0.6
CC1NC=CO1.[O-]c1nnc[nH+]n1>>C[C@@H]1NC[C@H](n2ncnnc2=O)O1  -44.8 ± 0.9
C/C(C#N)=C\C=O>>C=C(C#N)/C=C\O  +4.3 ± 0.5
C/C(C#N)=C\C=O>>C=C(C)C#N.[C-]#[O+]  -0.4 ± 0.5
CS[C@@H](C)[C@](N)(O)[C@@H]1CS1>>CS[C@@H](C)C(=O)[C@@H]1CS1.N  +8.4 ± 0.7
CS[C@@H](C)[C@](N)(O)[C@@H]1CS1>>CS[C@@H](C)C(=N)[C@@H]1CS1.O  +12.2 ± 0.7
CS[C@@H](C)[C@](N)(O)[C@@H]1CS1>>CSC(C)/C(N)=C1\CS1.O  +23.3 ± 0.7
CS[C@@H](C)[C@](N)(O)[C@@H]1CS1>>CCSC.NC(=O)C1CS1  +0.8 ± 0.7
C=NC(=S)N=S>>[S-]C1=NC[S+]=N1  -3.1 ± 2.0
C=NC(=S)N=S>>C=NC1=NSS1  -26.8 ± 2.1
C=NC(=S)N=S>>C=NC12SN1S2  +17.7 ± 2.0
C=NC(=S)N=S>>C#N.S=C=NS  -24.0 ± 2.0
C=NC(=S)N=S>>S=NC1=NCS1  -3.4 ± 2.0
C=C(C)C(C)NN1CC1>>C=C(C)C(C)/N=N/CC  -23.3 ± 0.6
C=C(C)C(C)NN1CC1>>C=C(C)C(C)[NH2+]N1[CH-]C1  +62.4 ± 0.6
C=C(C)C(C)NN1CC1>>C[C@@H]1NN2C[C@@H]2C1(C)C  -18.7 ± 0.6